Computed reactions and barriers (electronic energies, gas phase; reactants and products apart)

C=[C:2](C=[CH2:1])[O:3]/C(C)=[CH:4]/Cl → C=[C:2]=C[CH2:1][CH:4](Cl)C(C)=[O:3] ([3,3] sigmatropic shift): broken C2–O3; formed C1–C4; barrier 45.4 ± 0.6 kcal/mol   energy change -4.7 ± 0.6 kcal/mol

C/C(=C\Cl)OC(C=[CH2:1])=[CH2:2] → C/C(=C\Cl)OC1=C[CH2:1][CH2:2]1 (ring closure (ring of 4)): formed C1–C2; barrier 47.8 ± 0.7 kcal/mol   energy change 9.3 ± 0.6 kcal/mol

C=CC(O/C(C)=[CH:2]/Cl)=[CH2:1] → C=C[C-]1[O+]=C(C)[CH:2](Cl)[CH2:1]1 (ring closure (ring of 5)): formed C1–C2; barrier 48.9 ± 0.6 kcal/mol   energy change 17.4 ± 2.1 kcal/mol

C=C(O/C([CH3:3])=[CH:4]/Cl)[CH:2]=[CH2:1] → C=C1OC(=[CH2:3])[C@H:4](Cl)[C@@H:2]1[CH3:1] (rearrangement): broken C3–H5; formed C1–H5, C2–C4; barrier 50.1 ± 0.7 kcal/mol   energy change -19.9 ± 0.6 kcal/mol

C=C[C:1](=C)[O:2]/C(C)=[CH:3]/Cl → C=C[C:1](=C)[CH:3](Cl)C(C)=[O:2] ([1,3] shift of a group): broken C1–O2; formed C1–C3; barrier 71.8 ± 0.7 kcal/mol   energy change -16.1 ± 0.6 kcal/mol

C=CC(=C)[O:1]/[C:2](=C/Cl)[CH3:3] → C=CC(=C)[OH:1].ClC=[C:2]=[CH2:3] (fragmentation): broken O1–C2, C3–H4; formed O1–H4; barrier 83.1 ± 0.6 kcal/mol   energy change 31.5 ± 0.6 kcal/mol

C=[C:1]=C1CN=C[CH2:2][NH:3][O:4]1 → C=[CH:1]C(C/N=C\[CH:2]=[NH:3])=[O:4] (rearrangement): broken C2–H5, N3–O4; formed C1–H5; barrier 29.2 ± 0.7 kcal/mol   energy change -54.0 ± 0.6 kcal/mol

NCNB[CH:2](C=[CH2:1])[PH:3][CH3:4] → NCNB/[CH:2]=C/[CH3:1].[PH:3]=[CH2:4] (fragmentation): broken C2–P3, C4–H5; formed C1–H5; barrier 41.8 ± 0.6 kcal/mol   energy change 25.8 ± 0.6 kcal/mol

C=CC(B[NH:1]C[NH2:2])PC → C=CC(/[BH-]=[N:1]/C[NH3+:2])PC ([1,3] hydrogen shift): broken N1–H3; formed N2–H3; barrier 56.0 ± 0.6 kcal/mol   energy change 45.0 ± 0.6 kcal/mol

C=CC(B[NH:1]C[NH2:2])PC → C=CC(/[BH-]=[N:1]\C[NH3+:2])PC ([1,3] hydrogen shift): broken N1–H3; formed N2–H3; barrier 57.1 ± 0.6 kcal/mol   energy change 47.6 ± 0.6 kcal/mol

C=CC(B[NH:1][CH2:2][NH2:3])PC → C=CC(B[NH2:1])PC.[CH2:2]=[NH:3] (fragmentation): broken N1–C2, N3–H4; formed N1–H4; barrier 69.2 ± 0.6 kcal/mol   energy change 18.1 ± 0.6 kcal/mol

CN(N)C(O)C(/C=C\[OH:2])=[S:1] → CN(N)C(O)/C(=C/C=[O:2])[SH:1] ([1,5] hydrogen shift): broken O2–H3; formed S1–H3; barrier 8.9 ± 0.7 kcal/mol   energy change 5.6 ± 0.7 kcal/mol

C[N:1]([NH2:2])[CH:3](O)C(/C=C\O)=[S:4] → C[N:1]=[NH:2].O/C=C\C(=[CH:3]\O)[SH:4] (fragmentation): broken N1–C3, N2–H5; formed S4–H5; barrier 33.6 ± 0.7 kcal/mol   energy change 26.2 ± 0.7 kcal/mol

CN(N)[CH:1]([OH:2])[C:3](=S)/C=C\O → CN(N)[CH:1]=[O:2].O/C=C\[CH:3]=S (fragmentation): broken C1–C3, O2–H4; formed C3–H4; barrier 68.6 ± 0.7 kcal/mol   energy change 4.0 ± 0.7 kcal/mol

CP[NH:1]C#[C:2]N.O[C:3](Br)=[C:4]=S → CP[NH+:1]1[C-]=[C:2](N)[C:3](O)(Br)[C:4]1=S ([3+2] cycloaddition): formed N1–C4, C2–C3; barrier 21.9 ± 0.8 kcal/mol   energy change -19.3 ± 0.8 kcal/mol

C[PH:1]NC#CN.OC(Br)=[C:2]=S → C[PH:1](=[NH+]C#CN)/[C:2]([S-])=C(\O)Br (addition): formed P1–C2; barrier 34.6 ± 0.8 kcal/mol   energy change -29.3 ± 0.8 kcal/mol

C[BH2-:4][S+:2]1[CH2:1][CH:3]1[SiH3] → C[BH:4][SH:2].[SiH3][CH:3]=[CH2:1] (fragmentation): broken C1–S2, S2–C3, B4–H5; formed S2–H5; barrier 28.0 ± 0.4 kcal/mol   energy change -13.8 ± 0.4 kcal/mol

C[BH2-:3][S+:2]1C([SiH3])[CH2:1]1 → C[BH:3][S:2]C([SiH3])[CH3:1] (rearrangement): broken C1–S2, B3–H4; formed C1–H4; barrier 42.1 ± 0.4 kcal/mol   energy change -36.5 ± 0.4 kcal/mol

C[BH2-:3][S+:1]1C[CH:2]1[SiH3] → C[BH:3][S:1]C[CH2:2][SiH3] (rearrangement): broken S1–C2, B3–H4; formed C2–H4; barrier 42.9 ± 0.5 kcal/mol   energy change -36.6 ± 0.4 kcal/mol

C[BH2-][S+:2]1[CH2:1][CH:3]1[SiH3:4] → C[BH2-]/[S+:2]=[CH:3]\[CH2:1][SiH3:4] (rearrangement): broken C1–S2, C3–Si4; formed C1–Si4; barrier 45.4 ± 0.5 kcal/mol   energy change -0.8 ± 0.4 kcal/mol

C[BH2-][S+:1]1C[CH:2]1[SiH3:3] → C[BH2-][S+:1]1C[CH2:2][SiH2:3]1 (rearrangement): broken S1–C2, Si3–H4; formed S1–Si3, C2–H4; barrier 63.5 ± 0.5 kcal/mol   energy change -22.3 ± 0.4 kcal/mol